Computed activation energies (electronic energies, gas phase; closed-shell steps only; machine-learned potential)

reactant: CCN(C)C#CC#[C:1][SH:2]
product: CC[N+](C)=C=C=C=[CH:1][S-:2]
bonds: broken S2–H3; formed C1–H3
barrier: 165 ± 3 kJ/mol

reactant: C[N:3](C#[C:4]C#CS)[CH2:2][CH3:1]
product: C[N:3]=C=[CH:4]C#CS.[CH2:1]=[CH2:2]
bonds: broken C1–H5, C2–N3; formed C4–H5
barrier: 215 ± 3 kJ/mol

* * *

reactant: O=CC(C(CF)=[CH2:1])=[O:2]
product: O=CC1=C(CF)[CH2:1][O:2]1
bonds: formed C1–O2
barrier: 216 ± 2 kJ/mol

reactant: C=C(CF)[C:1](=[O:2])[CH:3]=O
product: C=C(CF)[C:1][OH:2].[O+]#[C-:3]
bonds: broken C1–C3, C3–H4; formed O2–H4
barrier: 265 ± 2 kJ/mol

reactant: O=C(C(=[CH2:1])[CH2:2][F:3])[CH:4]=[O:5]
product: O=C1C(=[CH2:2])[CH2:1][O:5][CH:4]1[F:3]
bonds: broken C2–F3; formed C1–O5, F3–C4
barrier: 277 ± 2 kJ/mol

* * *

reactant: OCC[C@H]1CC[C@H]([CH2:1][O:2][CH3:3])C1
product: OCC[C@H]1CC[C@H]([CH:1]=[O:2])C1.[CH4:3]
bonds: broken C1–H4, O2–C3; formed C3–H4
barrier: 376 ± 9 kJ/mol

* * *

reactant: CC1CN[N:1]1C(=S)[NH2:2]
product: CC1CN[NH+:1]1C([S-])=[NH:2]
bonds: broken N2–H3; formed N1–H3
barrier: 180 ± 2 kJ/mol

reactant: CC1CNN1C([NH2:1])=[S:2]
product: CC1CNN1C(=[NH:1])[SH:2]
bonds: broken N1–H3; formed S2–H3
barrier: 184 ± 2 kJ/mol

reactant: NC([N:3]1NC[CH:2]1[CH3:1])=[S:4]
product: N/C(=[N:3]\NC[CH:2]=[CH2:1])[SH:4]
bonds: broken C1–H5, C2–N3; formed S4–H5
barrier: 200 ± 2 kJ/mol

reactant: C[CH:1]1[CH2:2][NH:3][N:4]1C(N)=S
product: C/[CH:1]=[N:4]/C(N)=S.[CH2:2]=[NH:3]
bonds: broken C1–C2, N3–N4
barrier: 211 ± 9 kJ/mol